Isomers by computed energy, kcal/mol (electronic energies, gas phase; best shapes found; ±0.5 kcal/mol)

FC1(Br)CCC1=S < FC1(Br)CC=C1S ≈ F[C@H]1C(=S)C[C@H]1Br ≈ FC1=C(SBr)CC1 < FC1(C(=S)Br)CC1
0, 3, 3, 3, 4

---

C1C[SiH2]NN=N1 < [SiH3]C1CN=NN1 < [N-]=[N+]=CC(N)[SiH3] < N=N/N=C\C[SiH3]
0, 20, 28, 33

---

C=C(C)/C=C/Br < C=C(C)/C=C\Br < CC1=CCC1Br < CC1(Br)C=CC1 < C[C@]12C[C@@H]1[C@@H]2Br
0, 3, 6, 9, 24

---

CNCC(=N)C(O)N(C)N=S < C/N=N/SN/C(=C\O)CNC < C/N=N/SN[C@H]1CN(C)[C@@H]1O < C=NNSN/C(=C\O)CNC
0, 5, 10, 11